Computed reactions, easiest found (electronic energies, gas phase; relative to separate molecules; products apart, ions in contact; closed-shell steps only; machine-learned potential)

# CC(C)(C)[N+]#C/C=C\S(C)(=O)=O

| product | reaction energy (eV) | barrier (eV) | kind |
|---|---|---|---|
| CS(=O)/[O+]=C\C=C=NC(C)(C)C | +0.03 ± 0.04 | 2.14 ± 0.04 | [1,2] shift of a group |

# CC(C)(O)[SiH]1OC1=S

| product | reaction energy (eV) | barrier (eV) | kind |
|---|---|---|---|
| CC(C)(O)[SiH]([O-])C#[S+] | +0.50 ± 0.02 | 0.53 ± 0.02 | ring opening |
| CC1(C)O[SiH]1C(=O)S | -0.47 ± 0.03 | 0.72 ± 0.03 |  |
| CC1(C)OC(=S)[SiH]1O | -1.30 ± 0.02 | 0.92 ± 0.03 |  |

# CC(C)(N=S)N=C=S

| product | reaction energy (eV) | barrier (eV) | kind |
|---|---|---|---|
| CC(C)=NSSC#N | -0.74 ± 0.09 | 0.62 ± 0.09 | [3,3] sigmatropic shift |
| Cc1nc(=S)sn1C | -1.25 ± 0.09 | 1.26 ± 0.09 |  |

# CCC1=C(C)OC(O)(CC)C1

| product | reaction energy (eV) | barrier (eV) | kind |
|---|---|---|---|
| CCC(=O)CC(CC)C(C)=O | -0.24 ± 0.02 | 1.83 ± 0.02 |  |
| CCC(=O)C/C(CC)=C(/C)O | +0.19 ± 0.02 | 1.85 ± 0.02 |  |
| C/C=C(\O)CC(CC)C(C)=O | +0.21 ± 0.02 | 2.84 ± 0.02 |  |
| C/C=C1\CC(CC)=C(C)O1.O | +0.83 ± 0.02 | 2.98 ± 0.02 | loss of water |
| CC/C(O)=C\C(CC)C(C)=O | +0.32 ± 0.02 | 3.24 ± 0.02 |  |

# NC(=O)N1CC1F

| product | reaction energy (eV) | barrier (eV) | kind |
|---|---|---|---|
| NC1=NC(F)CO1 | -0.61 ± 0.02 | 1.99 ± 0.02 | [1,3] shift of a group |
| NC1=NCC(F)O1 | -0.68 ± 0.02 | 2.08 ± 0.02 | [1,3] shift of a group |
| N=C([O-])[NH+]1CC1F | +1.34 ± 0.02 | 2.13 ± 0.02 | [1,3] hydrogen shift |
| N=C(O)N1CC1F | +0.71 ± 0.02 | 2.18 ± 0.02 | [1,3] hydrogen shift |
| FC1CN1.N=C=O | +0.89 ± 0.02 | 2.27 ± 0.02 | loss of isocyanic acid |
| C/C(F)=N/C(N)=O | -1.03 ± 0.02 | 2.66 ± 0.09 |  |
| C=C(F)/N=C(/N)O | -0.31 ± 0.02 | 2.66 ± 0.09 |  |
| N/C(O)=N/C=C/F | +0.11 ± 0.02 | 2.80 ± 0.02 |  |
| C1=NC1.NC(=O)F | +1.16 ± 0.02 | 3.07 ± 0.02 |  |

# O=C1C[SiH2]CO1

| product | reaction energy (eV) | barrier (eV) | kind |
|---|---|---|---|
| C1O[SiH2]1.C=C=O | +1.98 ± 0.02 | 2.56 ± 0.02 | loss of ketene |
| C=C1OC[SiH2]O1 | +0.04 ± 0.02 | 2.62 ± 0.02 | [1,3] shift of a group |
| OC1=C[SiH2]CO1 | +0.59 ± 0.02 | 2.94 ± 0.02 | [1,3] hydrogen shift |
| O=C=C[SiH2]CO | +0.84 ± 0.02 | 2.97 ± 0.02 |  |
| OC1=[O+]C[SiH-]C1 | +2.09 ± 0.02 | 3.43 ± 0.02 | [1,4] hydrogen shift |
| O=CC[SiH2]C=O | +0.98 ± 0.02 | 3.52 ± 0.02 |  |

# N#C/C(Cl)=C/O.N#CCC(N)O

| product | reaction energy (eV) | barrier (eV) | kind |
|---|---|---|---|
| N#C[C@](Cl)(C=O)C(=N)C[C@H](N)O | -0.19 ± 0.04 | 1.11 ± 0.04 | addition |
| N[C@H](O)CC1=N[C@H](O)C(Cl)=C=N1 | +1.57 ± 0.04 | 2.03 ± 0.04 | [4+2] cycloaddition |

# O=C(CS)CCl.SC1=CC=C=N1

| product | reaction energy (eV) | barrier (eV) | kind |
|---|---|---|---|
| O=C(CCl)CSC1C=CC(S)=N1 | -3.75 ± 0.09 | 0.40 ± 0.09 | addition |
| O=C(C[S-])CCl.SC1=CCC#[N+]1 | -0.03 ± 0.09 | 0.68 ± 0.10 | hydrogen transfer between molecules |
| O=C(C[S-])CCl.[SH+]=C1CC=C=N1 | +0.14 ± 0.09 | 0.79 ± 0.09 | hydrogen transfer between molecules |